[1,3] hydrogen shift, calculated reaction energy (gas phase, no zero-point energy; closed-shell steps only; machine-learned potential)

reaction energy in kcal/mol
CC/C(N)=C/C(N)CS>>C/C=C(\[NH3+])[CH-]C(N)CS  58.5 ± 0.6
NC(=O)[SiH2]Cl>>N=C(O)[SiH2]Cl  10.7 ± 0.3
[C-]#[N+]C(N)=C=C=O>>[C-]#[N+]C(=N)C=C=O  -10.1 ± 0.5
CC(C)(C)/[O+]=C(\F)C[Si](C)(C)C>>CC(C)(C)[OH+]/C(F)=C\[Si](C)(C)C  34.0 ± 0.8
CCNC(=O)COC>>CC/N=C(/O)COC  17.0 ± 0.6
CC(N)(OCCO)C(=N)CBr>>CC(N)(OCCO)/C(N)=C/Br  0.9 ± 0.8